Calculated reaction energies (gas phase, no zero-point energy; products apart; closed-shell steps only; ±0.6 kcal/mol)

Start: C=C/C(C=O)=C(\C)S
  C=C/C(=C/O)C(C)=S   energy change 0.0 kcal/mol
  C=C(S)/C(C=O)=C\C   energy change 3.1 kcal/mol
  C=C/C(=C\O)C(=C)S   energy change 9.8 kcal/mol

---

Start: CC[SiH](NC)C(C)=O
  CC[Si@@H]1N(C)[C@]1(C)O   energy change 29.5 kcal/mol
  CC/[Si](NC)=C(/C)O   energy change 32.4 kcal/mol
  C=C(O)[SiH](CC)NC   energy change 5.0 kcal/mol
  C/N=[SiH]\C(C)=O.CC   energy change 49.9 kcal/mol

---

Start: OC1(Cl)C=CC/C1=C/Cl
  Cl.O=C1C=CC/C1=C/Cl   energy change 3.9 kcal/mol
  ClC[C@@]12CC=C[C@]1(Cl)O2   energy change 12.6 kcal/mol
  Cl/C=C1/CC[C@@H]2O[C@]12Cl   energy change 18.5 kcal/mol

---

Start: C=C(C)CC1=NCCO1
  CC1(C)CC12N=CCO2   energy change 16.0 kcal/mol
  C=C(C)CC(=O)/N=C\C   energy change 0.5 kcal/mol
  C=C(C)/C=C1\NCCO1   energy change 10.3 kcal/mol
  C=C1NCCO1.C=C=C   energy change 51.0 kcal/mol
  C#CC.C=C1NCCO1   energy change 49.6 kcal/mol
  C=C(C)C=C=NCCO   energy change 26.8 kcal/mol
  C=C1CC2OCCN2C1   energy change 8.0 kcal/mol